Substituent effects on [R]C(N)C(=O)O (loss of carbon dioxide), calculated (electronic energies, gas phase; products apart; closed-shell steps only; lowest routes found; from a machine-learned potential)

R = 4-chlorophenyl: NC(C(=O)O)c1ccc(Cl)cc1 → NCc1ccc(Cl)cc1.O=C=O

| R | barrier (kJ/mol) | reaction energy (kJ/mol) |
|---|---|---|
| trimethylsilyl | 284 ± 3 | 0 ± 3 |
| difluoromethyl | 305 ± 2 | -30 ± 2 |
| methoxymethyl | 311 ± 2 | -14 ± 2 |
| propynyl | 315 ± 2 | -27 ± 2 |
| dimethylphosphino | 316 ± 2 | -12 ± 2 |
| 4-aminophenyl | 319 ± 4 | -16 ± 4 |
| isopropyl | 320 ± 2 | -12 ± 2 |
| 2-thienyl | 320 ± 3 | -22 ± 3 |
| allyl | 321 ± 2 | -13 ± 2 |
| phenoxy | 322 ± 4 | -32 ± 4 |
| phenyl | 322 ± 3 | -18 ± 3 |
| methyl | 322 ± 2 | -11 ± 2 |
| tert-butyl | 322 ± 3 | -17 ± 3 |
| cyclobutyl | 323 ± 3 | -15 ± 3 |
| 4-fluorophenyl | 324 ± 4 | -19 ± 4 |
| 4-cyanophenyl | 324 ± 4 | -22 ± 4 |
| 4-(trifluoromethyl)phenyl | 324 ± 4 | -21 ± 4 |
| cyclopropyl | 324 ± 2 | -14 ± 2 |
| 4-methoxyphenyl | 325 ± 4 | -16 ± 4 |
| ethyl | 326 ± 2 | -14 ± 2 |
| cyano | 326 ± 2 | -38 ± 2 |
| cyanomethyl | 327 ± 2 | -23 ± 2 |
| vinyl | 327 ± 2 | -19 ± 2 |
| hydroxymethyl | 327 ± 2 | -14 ± 2 |
| fluoromethyl | 327 ± 2 | -23 ± 2 |
| ethynyl | 328 ± 2 | -32 ± 2 |
| aminomethyl | 329 ± 2 | -13 ± 2 |
| silyl | 331 ± 2 | -9 ± 2 |
| methylthio | 331 ± 2 | -18 ± 2 |
| 4-chlorophenyl | 332 ± 4 | -20 ± 4 |
| 2-oxopropyl | 333 ± 3 | -15 ± 3 |
| carboxymethyl | 333 ± 3 | -17 ± 3 |
| dihydroxyboryl | 335 ± 2 | -13 ± 2 |
| 2-furyl | 336 ± 3 | -26 ± 3 |
| chloromethyl | 338 ± 2 | -18 ± 2 |
| 2-hydroxyethyl | 348 ± 2 | -13 ± 2 |